Computed reactant, transition state and product (gas phase, no zero-point energy; from a machine-learned potential, ±0.7 kcal/mol)

CC/C(C)=C1\CP1N → C=C(P=N)C(C)CC

20
reactant, positions in Å
C -1.38 -1.12 1.76
C -1.37 0.23 1.05
C -0.66 0.18 -0.28
C -1.31 -0.62 -1.37
C 0.49 0.82 -0.48
C 1.50 1.65 0.22
P 1.81 1.22 -1.59
N 2.73 -0.22 -1.58
H -1.90 -1.04 2.72
H -0.36 -1.45 1.96
H -1.88 -1.88 1.17
H -2.40 0.56 0.89
H -0.88 0.98 1.68
H -0.76 -0.51 -2.31
H -1.34 -1.68 -1.12
H -2.34 -0.29 -1.53
H 2.13 1.17 0.96
H 1.26 2.69 0.44
H 3.71 -0.09 -1.80
H 2.61 -0.84 -0.79

20
transition state, 47.5 kcal/mol above the reactant
C -0.63 -1.63 1.65
C -0.68 -0.17 1.22
C -0.19 0.06 -0.18
C -1.00 -0.63 -1.27
C 0.31 1.35 -0.50
C 0.48 2.49 0.26
P 1.68 1.45 -1.69
N 1.93 -0.14 -1.67
H -0.98 -1.76 2.67
H 0.39 -2.01 1.58
H -1.26 -2.26 1.01
H -1.72 0.19 1.33
H -0.08 0.41 1.92
H -0.66 -0.36 -2.27
H -0.95 -1.72 -1.19
H -2.06 -0.35 -1.19
H 0.13 2.57 1.28
H 0.99 3.35 -0.16
H 2.78 -0.55 -2.03
H 1.20 -0.51 -0.81

20
product, -4.5 kcal/mol relative to the reactant
C -0.70 -1.62 1.82
C -0.47 -0.20 1.32
C 0.10 -0.15 -0.10
C -0.92 -0.64 -1.14
C 0.58 1.22 -0.49
C 0.14 2.38 0.03
P 1.84 1.46 -1.76
N 2.25 -0.01 -2.16
H -1.11 -1.61 2.83
H 0.24 -2.18 1.84
H -1.40 -2.16 1.19
H -1.42 0.35 1.35
H 0.21 0.32 1.99
H -0.50 -0.60 -2.14
H -1.20 -1.68 -0.95
H -1.82 -0.03 -1.10
H -0.60 2.42 0.81
H 0.52 3.32 -0.34
H 2.97 0.00 -2.87
H 0.96 -0.82 -0.15

Bond lengths, start to saddle to product (Å; atoms in order): C6–P7 1.88, 2.51, 2.64; N8–H20 1.01, 1.19, 2.51; C3–H20 3.47, 1.62, 1.09


CC1(C)CCCS/C1=C\Br → C=CCC(C)(C)C(=S)CBr

23
reactant, positions in Å
C -1.33 -1.14 -0.82
C -0.64 -0.22 0.18
C -1.59 0.05 1.36
C 0.62 -0.92 0.71
C 1.82 -0.70 -0.19
C 2.41 0.68 0.03
S 1.14 1.98 0.13
C -0.28 1.13 -0.46
C -1.12 1.73 -1.31
Br -0.84 3.42 -2.07
H -2.26 -0.72 -1.20
H -1.58 -2.08 -0.34
H -0.69 -1.35 -1.68
H -1.78 -0.88 1.90
H -1.14 0.76 2.05
H -2.54 0.45 1.01
H 0.40 -1.98 0.83
H 0.86 -0.53 1.71
H 2.59 -1.45 -0.00
H 1.52 -0.81 -1.24
H 3.10 0.95 -0.77
H 2.95 0.71 0.98
H -2.06 1.29 -1.61

23
transition state, 58.1 kcal/mol above the reactant
C -1.49 0.79 1.26
C -0.89 -0.01 0.10
C -1.97 -0.91 -0.49
C 0.30 -0.96 0.70
C 1.67 -0.55 0.33
C 2.04 -0.85 -1.01
S 0.48 0.03 -2.25
C -0.21 0.84 -0.94
C 0.63 1.80 -0.33
Br 1.82 2.89 -1.36
H -0.74 1.27 1.88
H -2.18 1.56 0.89
H -2.06 0.12 1.90
H -2.83 -0.31 -0.80
H -2.31 -1.62 0.27
H -1.60 -1.46 -1.35
H 0.10 -1.95 0.28
H 0.16 -1.01 1.78
H 2.43 -0.31 1.07
H 1.38 0.92 0.19
H 1.73 -1.82 -1.39
H 3.01 -0.52 -1.36
H 0.26 2.39 0.50

23
product, +17.3 kcal/mol relative to the reactant
C -0.95 0.72 1.33
C -0.82 -0.08 0.03
C -2.21 -0.58 -0.35
C 0.09 -1.32 0.26
C 1.50 -0.99 0.64
C 2.55 -1.20 -0.16
S -0.30 0.25 -2.66
C -0.20 0.73 -1.11
C 0.59 1.94 -0.67
Br 1.50 2.92 -2.05
H -0.00 1.09 1.72
H -1.62 1.57 1.20
H -1.39 0.08 2.10
H -2.89 0.25 -0.51
H -2.61 -1.20 0.45
H -2.17 -1.17 -1.27
H 0.09 -1.91 -0.65
H -0.37 -1.91 1.05
H 1.67 -0.56 1.62
H 1.35 1.62 0.03
H 2.43 -1.63 -1.14
H 3.56 -0.94 0.15
H -0.07 2.65 -0.18

Changing bonds at start, saddle and product (Å; atoms numbered as listed): C5–H20 1.09, 1.50, 2.69; C6–S7 1.83, 2.18, 4.07; C9–H20 3.66, 1.27, 1.09


C=N[C@@]1(S)C(=S)[C@@]1(N)O → C=[NH+]/C(S)=C(/[S-])C(N)=O

15
reactant, positions in Å
C 0.90 -2.01 1.26
N 0.01 -1.34 0.66
C 0.34 -0.10 0.02
S 1.89 0.73 0.28
C -0.25 0.05 -1.35
S -0.15 -0.43 -2.86
C -0.93 0.78 -0.26
N -0.82 2.17 -0.20
O -2.11 0.25 0.22
H 1.94 -1.69 1.33
H 0.60 -2.94 1.73
H 2.60 -0.05 -0.54
H -1.18 2.51 0.68
H -1.35 2.60 -0.95
H -1.92 -0.66 0.51

15
transition state, 4.4 kcal/mol above the reactant
C 0.90 -1.95 1.46
N 0.05 -1.31 0.77
C 0.44 -0.20 -0.02
S 2.06 0.53 0.08
C -0.32 -0.02 -1.28
S 0.04 0.13 -2.84
C -1.03 0.71 -0.24
N -1.05 2.09 -0.30
O -2.03 0.20 0.54
H 1.96 -1.72 1.46
H 0.53 -2.77 2.07
H 2.56 -0.08 -1.00
H -1.82 2.48 0.23
H -0.99 2.47 -1.23
H -1.74 -0.68 0.81

15
product, -52.0 kcal/mol relative to the reactant
C 1.04 -1.54 2.05
N 0.40 -0.82 1.16
C 0.89 -0.26 0.02
S 2.58 -0.51 -0.32
C 0.04 0.48 -0.81
S 0.57 1.19 -2.24
C -1.41 0.63 -0.39
N -2.16 1.36 -1.21
O -1.89 0.11 0.63
H 2.09 -1.74 1.92
H 0.48 -1.90 2.90
H 2.46 0.22 -1.46
H -3.13 1.50 -0.98
H -1.73 1.76 -2.03
H -0.63 -0.61 1.26

Bond lengths, start to saddle to product (Å; atoms in order): C3–C7 1.57, 1.75, 2.50; O9–H15 0.97, 0.97, 1.58; N2–H15 2.05, 1.89, 1.05